Calculated reactions, lowest barriers found (gas phase, electronic energies; products apart; machine-learned potential)

Reactions of CB(N)[Si](C)(C)P(C)C#N
  CP=C=N[Si](C)(C)B(C)N   Ea = 194 ± 3 kJ/mol   ΔE 42 ± 3 kJ/mol
  C=PC#N.CB(N)[SiH](C)C   Ea = 286 ± 3 kJ/mol   ΔE 191 ± 3 kJ/mol
  CB1NC(=N)P(C)[Si]1(C)C   Ea = 311 ± 3 kJ/mol   ΔE 18 ± 3 kJ/mol
  CB=N.C[SiH](C)P(C)C#N   Ea = 312 ± 3 kJ/mol   ΔE 124 ± 3 kJ/mol
  C.CP(C#N)[Si](C)(C)B=N   Ea = 334 ± 3 kJ/mol   ΔE 122 ± 3 kJ/mol


Reactions of C/C=C(\CO)OC#CCl
  CC#CCO.O=C=CCl   Ea = 172 ± 3 kJ/mol   ΔE -13 ± 3 kJ/mol
  C/C=C1\CO/C(=C/Cl)O1   Ea = 188 ± 3 kJ/mol   ΔE -195 ± 3 kJ/mol
  CC=C=CO.O=C=CCl   Ea = 200 ± 3 kJ/mol   ΔE -15 ± 3 kJ/mol
  C/C=C(\CO)C(Cl)=C=O   Ea = 208 ± 9 kJ/mol   ΔE -182 ± 3 kJ/mol
  C/C=C1\COC(Cl)[C]O1   Ea = 253 ± 9 kJ/mol   ΔE 13 ± 3 kJ/mol


Reactions of NNC(=O)S
  NNC(O)=S   Ea = 124 ± 2 kJ/mol   ΔE 9 ± 1 kJ/mol
  NN.O=C=S   Ea = 151 ± 1 kJ/mol   ΔE 19 ± 1 kJ/mol
  N/N=C(/O)S   Ea = 188 ± 1 kJ/mol   ΔE 52 ± 1 kJ/mol
  NN=C=O.S   Ea = 224 ± 2 kJ/mol   ΔE 105 ± 2 kJ/mol